Easiest reactions found, calculated (electronic energies, gas phase; reactants and products apart; closed-shell steps only)

From C=C=CBr.OC#CSCO

| product | barrier (kcal/mol) | reaction energy (kcal/mol) | kind |
|---|---|---|---|
| O=C=C(C/C=C\Br)SCO | 13.1 ± 0.7 | -69.4 ± 0.7 | addition |
| C/C(=C\Br)C(=C=O)SCO | 14.1 ± 0.7 | -74.2 ± 0.7 | addition |
| C=C(CBr)C(=C=O)SCO | 17.4 ± 0.7 | -74.6 ± 0.7 | addition |

From CC1C=CPN1.NC1CPSC1

| product | barrier (kcal/mol) | reaction energy (kcal/mol) | kind |
|---|---|---|---|
| CC1CC=PN1.NC1CPSC1 | 38.3 ± 2.2 | -5.4 ± 0.8 |  |
| C[C@H]1C[C@@H](N[C@@H]2CPSC2)PN1 | 55.1 ± 0.8 | -16.3 ± 0.8 | addition |
| C[C@H]1C[C@@H]([C@H]2PSC[C@@H]2N)PN1 | 91.4 ± 0.9 | -22.4 ± 0.8 | addition |

From B[C@H]1CCC[C@H]1[C@H](C)[C@H](C)O

| product | barrier (kcal/mol) | reaction energy (kcal/mol) | kind |
|---|---|---|---|
| B[C@H]1CCC[C@H]1[C@H](C)C=C.O | 68.5 ± 0.8 | 9.4 ± 0.8 | loss of water |

From CC(N)[SiH2]C#CBr

| product | barrier (kcal/mol) | reaction energy (kcal/mol) | kind |
|---|---|---|---|
| C=CN.[SiH2]=C=CBr | 55.9 ± 0.6 | 40.3 ± 0.5 |  |
| CC(N)[SiH]=C=CBr | 57.8 ± 0.5 | 15.2 ± 0.5 | [1,3] hydrogen shift |
| CC[SiH](N)C#CBr | 66.8 ± 0.5 | -32.8 ± 0.5 |  |
| CC1NC(Br)=C[SiH2]1 | 79.7 ± 2.1 | -31.5 ± 0.5 |  |
| C.N=C[SiH2]C#CBr | 80.1 ± 2.1 | 18.3 ± 0.5 | loss of methane |

From C=C(ON)OCCC

| product | barrier (kcal/mol) | reaction energy (kcal/mol) | kind |
|---|---|---|---|
| C=CC.CC(=O)ON | 38.7 ± 0.6 | -13.8 ± 0.6 | loss of propene |
| C=C(O)ON.C=CC | 67.9 ± 0.6 | 12.4 ± 0.6 | loss of propene |
| C=C([NH2+][O-])OCCC | 75.6 ± 2.1 | 19.2 ± 0.6 | [1,2] shift of a group |
| C#CON.CCCO | 84.3 ± 0.6 | 47.2 ± 0.6 |  |
| C=CON.CCC=O | 98.9 ± 0.6 | 9.0 ± 0.6 |  |

From C[C@H]1O[C@H](N=O)[C@@H]2CCCN12

| product | barrier (kcal/mol) | reaction energy (kcal/mol) | kind |
|---|---|---|---|
| CC(O/C=N/O)N1C=CCC1 | 35.7 ± 0.8 | -2.8 ± 0.8 |  |
| C=CN1CCC[C@H]1[C@H](O)N=O | 43.0 ± 0.8 | 7.4 ± 0.8 |  |
| C[C@H]1O/C(=N/O)[C@@H]2CCCN12 | 65.2 ± 0.8 | -21.2 ± 0.8 | [1,3] hydrogen shift |
| CC1O/C(=N/[O-])C2CCC[NH+]12 | 72.7 ± 0.8 | 33.7 ± 0.8 | hydrogen shift |
| C=CO[C@H](N=O)[C@@H]1CCCN1 | 73.7 ± 0.8 | 19.8 ± 0.8 |  |